[R]CN(C)N=O: calculated barriers for 24 substituents R (gas phase, no zero-point energy; products apart; closed-shell steps only; lowest routes found; from a machine-learned potential)

R = ethynyl: C#CCN(C)N=O → C#C/C=N/C.N=O

R,barrier / kcal/mol,reaction energy / kcal/mol
fluoromethyl,59.9 ± 0.5,33.1 ± 2.1
4-methylphenyl,56.8 ± 0.8,28.1 ± 2.2
4-chlorophenyl,56.4 ± 0.8,27.8 ± 2.2
ethynyl,59.0 ± 0.5,30.0 ± 2.1
cyclopropyl,60.8 ± 0.6,29.6 ± 2.1
4-cyanophenyl,56.0 ± 0.9,27.6 ± 2.2
vinyl,57.6 ± 0.5,27.4 ± 2.1
methylsulfinyl,61.1 ± 0.6,35.4 ± 2.1
hydroxymethyl,58.7 ± 0.5,29.1 ± 2.1
trimethylsilyl,59.6 ± 0.6,34.9 ± 2.1
4-(trifluoromethyl)phenyl,56.5 ± 1.1,27.6 ± 2.3
benzyl,60.5 ± 0.8,32.3 ± 2.2
silyl,59.5 ± 0.5,34.6 ± 2.0
cyanomethyl,59.8 ± 0.6,32.3 ± 2.1
isopropenyl,58.2 ± 0.6,27.6 ± 2.1
cyclobutyl,59.0 ± 0.6,31.2 ± 2.1
4-pyridyl,57.0 ± 0.8,28.3 ± 2.1
propynyl,57.0 ± 0.6,29.8 ± 2.1
4-fluorophenyl,56.5 ± 0.8,27.7 ± 2.2
H,61.3 ± 0.4,34.4 ± 2.0
allyl,59.3 ± 0.6,31.3 ± 2.1
chloromethyl,58.5 ± 0.5,32.1 ± 2.1
methyl,59.0 ± 0.4,30.6 ± 2.0
4-aminophenyl,56.7 ± 0.8,27.8 ± 2.2